Calculated reactions, lowest barriers found (electronic energies, gas phase; relative to separate molecules; products apart, ions in contact; closed-shell steps only; from a machine-learned potential)

C1=C(C2CN2)S1
* S=C=CC1CN1, barrier 1.14 ± 0.02 eV, reaction energy -1.10 ± 0.02 eV
* [S-]C1=C[NH+]2CC12, barrier 1.35 ± 0.02 eV, reaction energy 0.39 ± 0.02 eV
* C1=CNCSC=1, barrier 1.40 ± 0.02 eV, reaction energy -0.89 ± 0.02 eV
* C=[NH+]C=C=C[S-], barrier 1.60 ± 0.02 eV, reaction energy 0.15 ± 0.03 eV
* [CH2-]/[NH+]=C/C1=CS1, barrier 1.75 ± 0.09 eV, reaction energy 0.41 ± 0.02 eV
* SC=C=C1CN1, barrier 2.00 ± 0.09 eV, reaction energy -0.15 ± 0.02 eV

---

C=C1CCCS1.NNC1=C(F)C1
* C[C@@]1([C@@]2(F)C/C2=N\N)CCCS1, barrier 1.18 ± 0.04 eV, reaction energy -2.27 ± 0.04 eV
* CC1=[S+]CCC1.N[N-]C1=C(F)C1, barrier 1.81 ± 0.04 eV, reaction energy 1.24 ± 0.09 eV
* NN(CC1CCCS1)C1=C(F)C1, barrier 2.82 ± 0.04 eV, reaction energy -0.78 ± 0.04 eV

---

C/N=N/C(C)=C/N(C)C#N
* CC1=NN(C)C1N(C)C#N, barrier 1.20 ± 0.03 eV, reaction energy 0.17 ± 0.03 eV
* CN/N=C(/C)C1CN1C#N, barrier 2.95 ± 0.03 eV, reaction energy 0.39 ± 0.03 eV
* CN=[N+]=C(C)C(C)N=C=[N-], barrier 2.99 ± 0.03 eV, reaction energy 1.37 ± 0.09 eV

---

CCC(O)(CCl)OCO
* CCC(=O)CCl.OCO, barrier 2.00 ± 0.03 eV, reaction energy 0.41 ± 0.03 eV
* C=O.CCC(O)(O)CCl, barrier 2.08 ± 0.03 eV, reaction energy 0.56 ± 0.03 eV
* C/C=C(/O)CCl.OCO, barrier 2.82 ± 0.03 eV, reaction energy 0.85 ± 0.03 eV
* CCC(=O)OCO.CCl, barrier 3.43 ± 0.03 eV, reaction energy -0.16 ± 0.03 eV
* CC.O=C(CCl)OCO, barrier 3.46 ± 0.03 eV, reaction energy 0.00 ± 0.03 eV

---

CN1OC(N)N([SiH2]F)P1
* CN=[PH]=N[SiH2]F.NC=O, barrier 1.47 ± 0.03 eV, reaction energy -0.71 ± 0.03 eV
* CN1OC=NP1.N[SiH2]F, barrier 1.53 ± 0.03 eV, reaction energy 0.46 ± 0.03 eV
* CN(O)PN(C=N)[SiH2]F, barrier 1.54 ± 0.03 eV, reaction energy 0.06 ± 0.03 eV
* C[NH+]1OC(N)N([SiH2]F)[P-]1, barrier 2.92 ± 0.03 eV, reaction energy 1.26 ± 0.03 eV

---

C[C@@H]1[C@@H](O)N1N.OC#CC(F)=S
* NN1[C@H](O)[C@H]1CC(O)=C=C(F)S, barrier 2.50 ± 0.04 eV, reaction energy -1.06 ± 0.04 eV

---

CNC(CBr)/C(C)=N/N
* C[NH2+]C([CH-]Br)/C(C)=N/N, barrier 2.81 ± 0.03 eV, reaction energy 2.24 ± 0.03 eV
* CN/C(CBr)=C(\C)NN, barrier 2.99 ± 0.03 eV, reaction energy 0.51 ± 0.03 eV
* C.CNC(C#[N+][NH-])CBr, barrier 3.68 ± 0.03 eV, reaction energy 1.90 ± 0.03 eV

---

S=CSCCNS
* S=CN(S)CCS, barrier 2.01 ± 0.02 eV, reaction energy -0.17 ± 0.02 eV
* C=CNS.S=CS, barrier 2.10 ± 0.02 eV, reaction energy 0.98 ± 0.02 eV